Lowest calculated barriers found (gas phase, electronic energies; reactants and products apart; closed-shell steps only)

CCC(CC=O)NS
1. CC[C@H]1C[C@@H](O)SN1; ΔE = -9.3 ± 0.6 kcal/mol; barrier 38.3 ± 0.6 kcal/mol
2. CC[C@H]1C[C@H](O)SN1; ΔE = -9.7 ± 0.6 kcal/mol; barrier 43.8 ± 0.6 kcal/mol
3. CC[C@H]1C[C@H](O)N1S; ΔE = 9.9 ± 0.6 kcal/mol; barrier 54.5 ± 0.6 kcal/mol
4. C/C=C/NS.C=CO; ΔE = 31.6 ± 0.6 kcal/mol; barrier 55.9 ± 0.6 kcal/mol
5. CCC(C)[NH+]([S-])C=O; ΔE = 9.9 ± 0.6 kcal/mol; barrier 73.7 ± 0.6 kcal/mol
6. CCC(/C=C/O)NS; ΔE = 9.9 ± 0.6 kcal/mol; barrier 73.7 ± 0.6 kcal/mol
7. CCC(C)NSC=O; ΔE = -7.9 ± 0.6 kcal/mol; barrier 74.0 ± 0.6 kcal/mol
8. CC/C=N/S.CC=O; ΔE = 16.0 ± 0.6 kcal/mol; barrier 94.5 ± 0.6 kcal/mol

* * *

C=C(N)C1NS1.OC1NCON1
1. C[C@](N)([C@@H]1NS1)N1CON[C@H]1O; ΔE = -15.4 ± 0.8 kcal/mol; barrier 51.5 ± 0.8 kcal/mol
2. N[C@H](CO[C@@H]1NCON1)[C@@H]1NS1; ΔE = -7.5 ± 0.8 kcal/mol; barrier 72.0 ± 0.8 kcal/mol
3. N[C@H](CN1CON[C@H]1O)[C@@H]1NS1; ΔE = -12.2 ± 0.8 kcal/mol; barrier 81.2 ± 0.8 kcal/mol

* * *

CO[C@]1(C)C[C@H](C)C1=S
1. COC1(C)CC(C)=C1S; ΔE = 4.2 ± 0.6 kcal/mol; barrier 53.1 ± 0.6 kcal/mol

* * *

C=C1N=CCN1S
1. CC1=[N+]([S-])CC=N1; ΔE = -8.2 ± 0.5 kcal/mol; barrier 25.4 ± 0.5 kcal/mol
2. C=C1[N-]CC[N+]1=S; ΔE = 29.4 ± 2.1 kcal/mol; barrier 53.9 ± 2.1 kcal/mol
3. C=C1[NH+]=CCN1[S-]; ΔE = 36.8 ± 2.1 kcal/mol; barrier 68.1 ± 2.1 kcal/mol
4. Cc1nccn1S; ΔE = -22.9 ± 0.5 kcal/mol; barrier 71.4 ± 0.5 kcal/mol

* * *

C=NC(S)OC
1. C=[NH+]C([S-])OC; ΔE = 20.2 ± 0.4 kcal/mol; barrier 30.7 ± 0.4 kcal/mol
2. C=NC=S.CO; ΔE = 12.8 ± 0.4 kcal/mol; barrier 38.6 ± 0.4 kcal/mol
3. C/N=C/S.C=O; ΔE = 7.2 ± 0.4 kcal/mol; barrier 46.0 ± 0.4 kcal/mol
4. COC1SN1C; ΔE = 11.9 ± 0.4 kcal/mol; barrier 62.0 ± 2.0 kcal/mol
5. COC/N=C\S; ΔE = -4.5 ± 0.4 kcal/mol; barrier 64.1 ± 0.4 kcal/mol

* * *

C=NN(C)C(C)(C)NO
1. C#N.CNC(C)(C)NO; ΔE = -12.7 ± 0.6 kcal/mol; barrier 57.0 ± 0.6 kcal/mol
2. CN1NCN(O)C1(C)C; ΔE = -4.1 ± 0.7 kcal/mol; barrier 58.3 ± 0.6 kcal/mol
3. C=NNC.CC(C)=NO; ΔE = 5.6 ± 0.6 kcal/mol; barrier 59.9 ± 0.6 kcal/mol
4. C/N=N/CO.CC(C)=N; ΔE = -23.1 ± 0.6 kcal/mol; barrier 72.5 ± 2.1 kcal/mol